Easiest reactions found, calculated (gas phase, no zero-point energy; relative to separate molecules; products apart, ions in contact; closed-shell steps only)

reactant: COS(=O)(=O)OCN(C)C.FB(F)F
product: CF.CN(C)COS(=O)(=O)OB(F)F
reaction energy: 51 ± 4 kJ/mol
barrier: 240 ± 4 kJ/mol

reactant: COS(=O)(=O)OCN(C)C.FB(F)F
product: CN(C)COS1(O)(O[B-](F)(F)F)=[O+]C1
reaction energy: 241 ± 4 kJ/mol
barrier: 342 ± 4 kJ/mol

---

reactant: CN/C=C(\N)CF
product: C=C(N)C(F)NC
reaction energy: -25 ± 2 kJ/mol
barrier: 178 ± 2 kJ/mol

---

reactant: C=NSCOC.COCCO
product: COCCOCNSCOC
reaction energy: -41 ± 3 kJ/mol
barrier: 181 ± 3 kJ/mol

reactant: C=NSCOC.COCCO
product: COCCO.[CH]NSCOC
reaction energy: 169 ± 3 kJ/mol
barrier: 319 ± 3 kJ/mol

---

reactant: NOC/C(O)=C1\NC=C1F
product: C=C(O)C1=C(F)C=[NH+]1.N[O-]
reaction energy: 159 ± 9 kJ/mol
barrier: 172 ± 9 kJ/mol

reactant: NOC/C(O)=C1\NC=C1F
product: C=C(O)C1(ON)NC=C1F
reaction energy: -21 ± 3 kJ/mol
barrier: 177 ± 9 kJ/mol

reactant: NOC/C(O)=C1\NC=C1F
product: C=C(O)C1NC=C1F.N=O
reaction energy: 89 ± 9 kJ/mol
barrier: 194 ± 3 kJ/mol

reactant: NOC/C(O)=C1\NC=C1F
product: NOC/C([O-])=C1\[NH+]=CC1F
reaction energy: 43 ± 3 kJ/mol
barrier: 226 ± 3 kJ/mol

reactant: NOC/C(O)=C1\NC=C1F
product: NOCC(O)C1=NC=C1F
reaction energy: 98 ± 3 kJ/mol
barrier: 282 ± 3 kJ/mol

---

reactant: FC1=NCSCO1
product: C=NC(=O)F.C=S
reaction energy: 104 ± 2 kJ/mol
barrier: 129 ± 2 kJ/mol

reactant: FC1=NCSCO1
product: C=NC(F)OC=S
reaction energy: 82 ± 2 kJ/mol
barrier: 318 ± 2 kJ/mol

reactant: FC1=NCSCO1
product: C=O.FC1=NCS1
reaction energy: 151 ± 2 kJ/mol
barrier: 327 ± 2 kJ/mol

---

reactant: C=P.COCOS(=O)(=O)OC
product: C=[PH](C)OS(=O)(=O)OCOC
reaction energy: -103 ± 3 kJ/mol
barrier: 164 ± 3 kJ/mol

reactant: C=P.COCOS(=O)(=O)OC
product: CCPOS(=O)(=O)OCOC
reaction energy: -177 ± 3 kJ/mol
barrier: 261 ± 3 kJ/mol

reactant: C=P.COCOS(=O)(=O)OC
product: C=PO[SH](=O)(OC)OCOC
reaction energy: 144 ± 3 kJ/mol
barrier: 294 ± 4 kJ/mol

reactant: C=P.COCOS(=O)(=O)OC
product: C=PS(=O)(=O)OCOC.CO
reaction energy: 7 ± 3 kJ/mol
barrier: 328 ± 4 kJ/mol

---

reactant: B1C=N1.C#COC=N
product: N=CO[C]CB1C=N1
reaction energy: -53 ± 2 kJ/mol
barrier: 120 ± 2 kJ/mol

---

reactant: C=CC(=S)C=S.CC1=C(N)NO1
product: C=CC(=S)CSC1(C)ON=C1N
reaction energy: -184 ± 4 kJ/mol
barrier: -14 ± 4 kJ/mol

reactant: C=CC(=S)C=S.CC1=C(N)NO1
product: C[C@@]12ON[C@]1(N)CC=C(C=S)S2
reaction energy: -222 ± 4 kJ/mol
barrier: 40 ± 4 kJ/mol

reactant: C=CC(=S)C=S.CC1=C(N)NO1
product: C[C@@H](C(=S)C=S)[C@@]1(C)ONC1=N
reaction energy: -161 ± 4 kJ/mol
barrier: 66 ± 4 kJ/mol

---

reactant: C/[O+]=C(/C)CC(C)=O
product: C=C(CC(C)=[OH+])OC
reaction energy: 20 ± 1 kJ/mol
barrier: 81 ± 1 kJ/mol

reactant: C/[O+]=C(/C)CC(C)=O
product: CC1=[O+]CC(C)(O)C1
reaction energy: -54 ± 1 kJ/mol
barrier: 343 ± 2 kJ/mol

reactant: C/[O+]=C(/C)CC(C)=O
product: COCC1=[O+]C(C)C1
reaction energy: 110 ± 1 kJ/mol
barrier: 388 ± 1 kJ/mol

---

reactant: CNSCCN(C)C
product: CN.CN(C)CC=S
reaction energy: 62 ± 2 kJ/mol
barrier: 234 ± 2 kJ/mol

reactant: CNSCCN(C)C
product: C=CSNC.CNC
reaction energy: 94 ± 2 kJ/mol
barrier: 249 ± 2 kJ/mol

---

reactant: N=C(S)Cl.NNC1CC1
product: Cl.N=C(S)N(N)C1CC1
reaction energy: -49 ± 3 kJ/mol
barrier: 85 ± 3 kJ/mol

reactant: N=C(S)Cl.NNC1CC1
product: Cl.N=C(S)NNC1CC1
reaction energy: -53 ± 3 kJ/mol
barrier: 126 ± 3 kJ/mol

---

reactant: C=CCCOS(=O)(=O)OC.CN
product: CNC(C)CCOS(=O)(=O)OC
reaction energy: -88 ± 4 kJ/mol
barrier: 208 ± 4 kJ/mol

reactant: C=CCCOS(=O)(=O)OC.CN
product: CNCCCCOS(=O)(=O)OC
reaction energy: -82 ± 4 kJ/mol
barrier: 217 ± 4 kJ/mol

reactant: C=CCCOS(=O)(=O)OC.CN
product: C=CCCOS(=O)(O)(NC)OC
reaction energy: 187 ± 4 kJ/mol
barrier: 233 ± 4 kJ/mol